Loss of acetaldehyde, calculated (gas phase, electronic energies; closed-shell steps only)

(barrier; kcal/mol)
CCC(C(C)=O)C(C)=O>>C/C=C/C(C)=O.CC=O  78 ± 1
CCOC1C=N1>>C1=NC1.CC=O  47 ± 1
CC(O)C1=C(Cl)CC1>>CC=O.ClC1=CCC1  89 ± 1
C=C([SiH3])[C@@H](C)[C@H](C)O>>C/C=C(/C)[SiH3].CC=O  45 ± 1
CCOSC(C)=S>>CC(=S)S.CC=O  44 ± 1
CCNC[C@@H](Br)[C@@H](C)O>>CC=O.CCNCCBr  95 ± 1
CCON1CN=CC1=O>>CC=O.OC1=NCN=C1  44 ± 1
CC(O)C1=C(N=O)C=C=N1>>CC=O.O=NC1=C=[NH+][C-]=C1  51 ± 2
C=C/C(OC(C)O)=C(/C)CCl>>C=C/C(O)=C(/C)CCl.CC=O  49 ± 1
C=C([SiH3])[C@@H](C)[C@H](C)O>>C=C([SiH3])CC.CC=O  91 ± 1
CCCN(C)C(C)C(C)=O>>C=CN(C)CCC.CC=O  85 ± 1
CCOC(C)C1=CC1=O>>C/C=C1/CC1=O.CC=O  50 ± 1